Calculated reaction path (gas phase, no zero-point energy; machine-learned potential, ±0.3 kcal/mol)

OCC1CC=C1O → C=C/C(O)=C/CO (ring opening)

Reactant (Å):
O -1.04 -1.77 -1.39
C 0.14 -0.99 -1.22
C 0.33 -0.55 0.21
C 1.44 0.52 0.46
C 0.32 1.46 0.89
C -0.61 0.52 0.68
O -1.96 0.42 0.74
H -1.77 -1.26 -1.04
H 0.12 -0.11 -1.87
H 0.96 -1.63 -1.54
H 0.39 -1.42 0.87
H 2.16 0.25 1.23
H 1.97 0.81 -0.45
H 0.30 2.48 1.22
H -2.32 1.26 1.04

Transition state (Å), 36.3 kcal/mol above it:
O -1.30 -2.08 -1.07
C -0.16 -1.26 -1.25
C 0.24 -0.59 0.03
C 1.70 0.89 0.69
C 0.44 1.36 1.16
C -0.45 0.57 0.49
O -1.77 0.75 0.16
H -2.01 -1.51 -0.76
H -0.35 -0.51 -2.03
H 0.64 -1.92 -1.60
H 0.67 -1.22 0.79
H 2.55 0.78 1.36
H 1.95 0.99 -0.35
H 0.26 2.08 1.95
H -1.99 1.68 0.24

Product (Å), at -4.2 kcal/mol:
O -1.74 -2.17 -0.78
C -0.64 -1.47 -1.36
C 0.20 -0.77 -0.33
C 1.95 1.29 1.17
C 0.62 1.17 1.17
C -0.14 0.43 0.16
O -1.32 1.00 -0.25
H -2.27 -1.52 -0.33
H -1.00 -0.75 -2.09
H -0.05 -2.22 -1.87
H 1.07 -1.26 0.09
H 2.46 1.82 1.96
H 2.54 0.85 0.38
H 0.04 1.65 1.96
H -1.31 1.94 -0.05

Bond lengths, start to saddle to product (Å; atoms in order): C3–C4 1.56, 2.18, 3.09